Isomers by computed energy, kcal/mol (electronic energies, gas phase; best shapes found)

C=N/C=C(\C)N=C  0
C=NC(=C)/C=N\C  7 ± 1
C/N=C\C1=NCC1  7 ± 1
C=NC1=CN(C)C1  20 ± 1
C=NC1C/C1=N/C  24 ± 1
C/N=C1/C/C1=N\C  32 ± 1

---

Cc1ccc(SC=S)o1  0
C=C1[C@@H]2C(=O)SCS[C@H]12  20 ± 1
C=C1OC2=CC1SCS2  40 ± 1

---

C=C=C(C)[SiH2]C(=C)OC  0
COC1(C)[SiH2]C=C=C1C  23 ± 1
C#C[C@@]1(C)[SiH2][C@@]1(C)OC  27 ± 1

---

C=CC12CP(O)/C(=C/C)C1=N2  0
C=C=C1CP(O)C(CC)=C=N1  7 ± 1
C=C1C2=N[C]C1(CC)P(O)C2  36 ± 2

---

NCC[SiH2][BH2-]C#[O+]  0
OC1=[NH+]CC[SiH2][BH2-]1  4 ± 1
B/C(O)=N/CC[SiH3]  29 ± 1

---

OC=C=S  0
OC1=CS1  22 ± 1
[OH+]=C=C[S-]  33 ± 1